Calculated start, saddle point and product (gas phase, no zero-point energy; from a machine-learned potential, ±0.6 kcal/mol)

C#CCC(=S)Br → C#CC[C]SBr ([1,2] shift of a group)

Start (Å)
Br -2.3 -1.3 -1.6
C -0.8 -1.1 -0.4
C -0.4 0.4 -0.4
C 0.8 0.6 0.5
C 1.7 0.9 1.2
S -0.0 -2.3 0.3
H -0.2 0.7 -1.4
H -1.3 0.9 -0.0
H 2.6 1.1 1.8

Saddle point (Å), 45 kcal/mol above the start
Br -2.7 -1.5 -1.9
C -0.4 -1.1 -0.2
C -0.2 0.3 -0.3
C 0.9 0.8 0.5
C 1.8 1.2 1.2
S -0.6 -2.6 -0.1
H -0.1 0.5 -1.3
H -1.2 0.7 0.0
H 2.6 1.6 1.7

Product (Å), 24 kcal/mol from the start
Br -3.0 -2.1 -1.9
C -0.2 -1.2 -0.0
C -0.1 0.3 -0.2
C 1.0 0.9 0.6
C 1.9 1.4 1.2
S -1.0 -2.4 -0.5
H -0.0 0.5 -1.2
H -1.1 0.7 0.1
H 2.7 1.8 1.8

Bond lengths, start to saddle to product (Å; atoms in order): Br1–C2 1.92, 2.94, 3.43; Br1–S6 3.08, 3.01, 2.43


NCCCNC(=S)C=S → NCCC/N=C1\SC1S

Start (Å)
N -2.9 -1.2 -1.0
C -1.8 -0.3 -0.5
C -0.5 -0.3 -1.3
C 0.5 0.6 -0.8
N 1.0 0.2 0.5
C 1.8 0.9 1.3
S 2.4 2.5 1.0
C 2.3 0.3 2.6
S 1.9 -1.2 3.0
H -3.1 -1.0 -1.9
H -2.6 -2.2 -0.9
H -1.6 -0.6 0.6
H -2.2 0.7 -0.5
H -0.1 -1.4 -1.3
H -0.7 -0.1 -2.3
H 0.1 1.6 -0.7
H 1.4 0.7 -1.4
H 0.8 -0.7 0.9
H 2.9 0.9 3.2

Saddle point (Å), 38 kcal/mol above the start
N -2.9 -1.2 -1.1
C -1.9 -0.3 -0.5
C -0.6 -0.3 -1.3
C 0.5 0.6 -0.7
N 0.9 0.2 0.6
C 1.7 1.0 1.3
S 2.6 2.3 0.9
C 2.2 0.4 2.5
S 2.1 -1.2 2.7
H -3.1 -1.0 -2.0
H -2.6 -2.1 -1.0
H -1.7 -0.5 0.5
H -2.3 0.7 -0.5
H -0.2 -1.3 -1.3
H -0.7 -0.0 -2.4
H 0.1 1.7 -0.7
H 1.4 0.6 -1.3
H 1.3 -1.2 1.5
H 2.6 1.1 3.3

Product (Å), 22 kcal/mol from the start
N -3.2 -0.9 -1.2
C -2.1 -0.1 -0.6
C -0.8 -0.1 -1.3
C 0.2 0.8 -0.6
N 0.5 0.3 0.7
C 1.7 0.5 1.2
S 3.2 1.3 0.9
C 2.6 0.3 2.3
S 3.2 -1.3 2.7
H -3.3 -0.7 -2.1
H -2.9 -1.9 -1.1
H -2.0 -0.3 0.5
H -2.5 1.0 -0.6
H -0.4 -1.1 -1.3
H -0.9 0.2 -2.3
H -0.2 1.8 -0.5
H 1.2 0.8 -1.2
H 2.9 -1.9 1.5
H 2.4 0.9 3.2

Bond lengths, start to saddle to product (Å; atoms in order): N5–H18 1.01, 1.76, 3.29; S7–C8 2.70, 2.54, 1.89; S9–H18 2.45, 1.42, 1.34